Lowest calculated barriers found (gas phase, no zero-point energy; relative to separate molecules; ±0.3 kcal/mol)

reaction, barrier, reaction energy (kcal/mol)
C#CCCO.CO >> C=C(CCO)OC  46.6  -33.6
C#CCCO.CO >> CO/C=C/CCO  49.6  -31.6